Lowest calculated barriers found (gas phase, no zero-point energy; reactants and products apart; closed-shell steps only)

reaction, barrier, reaction energy (kcal/mol)
CNC=C=CSC >> C#C/C=N/C.CS  49 ± 1  23 ± 1
CNC=C=CSC >> C/N=C/C=C/SC  49 ± 1  -18 ± 1
CNC=C=CSC >> C#CCNC.C=S  51 ± 1  34 ± 1
CNC=C=CSC >> CS/C=C(/C)C=N  77 ± 1  -25 ± 1
C[C@@]1(O)C[C@@H](Br)N1S >> CC(=O)CC(Br)NS  34 ± 1  -13 ± 1
C[C@@]1(O)C[C@@H](Br)N1S >> C.O=C1CC(Br)N1S  84 ± 1  0 ± 1
CN[Si@@H]1C[C@@H]1C >> C=C[SiH](C)NC  58 ± 2  -21 ± 1
Cl/N=C1\ON2NNCC12 >> [O-]/C(=N\Cl)C1CN[NH+]=N1  1 ± 1  -21 ± 1
Cl/N=C1\ON2NNCC12 >> O=NC1CNN/C1=N\Cl  59 ± 1  -20 ± 1
CC(C)(N=N)N=N >> CC(C)=NN.N#N  5 ± 1  -61 ± 1
CC(C)(N=N)N=N >> C[C-](N=N)[N+](C)=N  74 ± 1  12 ± 1
Br[BH-]1C=[O+]CC1.C1OCc2nc1ns2 >> Br[B-]1(C23COCC(=NS2)N3)C=[O+]CC1  21 ± 1  -80 ± 1